Isomers, calculated energies in kcal/mol (gas phase, electronic energies; best shapes found)

CC1C=CPN1  0.0
C/C(N)=C/C=P  9.9 ± 0.4
C=C/C=C\PN  11.9 ± 0.4
CC(=N)CC=P  16.8 ± 0.4
CC(C=N)C=P  21.0 ± 0.4
CC1CC=[PH]=N1  40.6 ± 0.4

CC1N=C(C=C=O)CN1  0.0
CC1NCC(=C=C=O)N1  9.7 ± 0.6
CC1NC=C(C#CO)N1  41.6 ± 0.6
C[C@H]1N[C@]2(C=C=O)CN12  42.5 ± 0.6

[SiH3]C1SCNC1=S  0.0
[SiH3]/C=C1/NCSS1  12.5 ± 0.5
[SiH3]/C=C(\S)NC=S  17.3 ± 0.5
C=N/C(=C/[SiH3])SS  28.2 ± 0.5
[SiH3]C=C=NCSS  29.2 ± 0.5
C=[NH+]/C(=C/[SiH3])S[S-]  47.0 ± 0.5

N#CC1=N[C@H](O)[C@H](Cl)C1  0.0
N#CC1=N[C@H](O)C[C@@H]1Cl  1.3 ± 0.6
N#C/C(CCCl)=N/C=O  7.9 ± 0.6
N#CC(=N)CC(Cl)C=O  8.3 ± 0.6
N=C=C1CC(Cl)C(O)=N1  15.6 ± 0.6
N#C[C@@]1(/N=C\O)C[C@H]1Cl  20.7 ± 0.6
N#C[C-]1CC(Cl)C(O)=[NH+]1  27.2 ± 0.6

CC(O)B1COCP1  0.0
CC(O)[B-]1=PC[OH+]C1  31.7 ± 0.6
COC/P=B\C(C)O  33.2 ± 0.6
COCP/B=C(/C)O  40.8 ± 0.6

C=C1CN(N)CN1  0.0
C=C(C)NCN=N  3.2 ± 0.5
C=C1C[NH+](N)C[N-]1  37.6 ± 0.5
C=[NH+]C(=C)C[N-]N  53.0 ± 2.1